Calculated reactions and barriers (gas phase, no zero-point energy; relative to separate molecules; closed-shell steps only; ±4 kJ/mol)

C1=NC[N:3]=[CH:2]C1.NN1SCC[CH2:1]1 → NN1SCC[C@H:1]1[C@@H:2]1CC=NC[NH:3]1 (addition): broken C1-H4; formed C1-C2, H4-N3; barrier 356 kJ/mol, ΔE -76 kJ/mol